Calculated relative energies of isomers, kJ/mol (electronic energies, gas phase; best shapes found)

isomer,energy
CS/C=C(/N)S,0
CC(N)(S)C=S,7 ± 2
CS/C(N)=C\S,8 ± 2
CSC(N)C=S,20 ± 2
C[SH+]/C([NH-])=C\S,220 ± 2

isomer,energy
C=C(N)[Si]([S-])(C=S)[N+](=C)C,0
C=C(N)[Si]1(C=S)CN(C)S1,126 ± 3
CC(=N)[Si]1(C=S)CN(C)S1,129 ± 3
C=C([NH-])[Si]1(C=[SH+])CN(C)S1,306 ± 9